[1,2] shift of a group, calculated barrier and reaction energy (gas phase, no zero-point energy; closed-shell steps only; machine-learned potential)

barrier, reaction energy in kcal/mol
CN1CCONS1 | CN1CCO[NH+]1[S-] | 51.1 ± 2.1 | +25.3 ± 0.5
C#CCC(F)(Br)SC | C#CC[C-](F)[S+](C)Br | 41.9 ± 0.6 | +27.2 ± 0.6
CC[C@H](C)SN(C)[C@H](C)CF | CCC(C)[N+](C)([S-])C(C)CF | 74.4 ± 0.8 | +15.8 ± 0.8
CC[C@](Cl)(C=N)S[C@H](C)O | CC/C(=C\[NH-])[S+](Cl)C(C)O | 27.9 ± 0.7 | +21.1 ± 0.7
CC1CP2COC1=C2Cl | C[C@H]1CP2CO[C][C@]12Cl | 24.2 ± 0.6 | -11.2 ± 0.7
N=NC1CNC1 | N=[N+]1[CH-]CNC1 | 49.1 ± 2.0 | -4.5 ± 0.4
O=NC(=O)OC1(Cl)OOS1 | O=NC(=O)OC1(Cl)OS1=O | 11.4 ± 2.1 | -61.9 ± 2.1
C=CC(/[S+]=C/C=[N+]([O-])[O-])c1ccc(F)cc1 | C=CC(S/C=C/ON=O)c1ccc(F)cc1 | 61.0 ± 1.1 | +1.2 ± 1.1
CCCC[C@H]1C[C@@]1(C)N=O | CCCCC1CC(C)=[N+]1[O-] | 32.4 ± 0.7 | -11.3 ± 0.7
C/N=C1\CCC1OC | COC1CC[C]N1C | 77.5 ± 2.1 | +10.6 ± 0.6
N[C@H]1BN(N)[C@@H]1F | N[C@H]1[BH-]=N[NH2+][C@@H]1F | 68.7 ± 2.1 | +10.5 ± 0.5